Loss of formaldehyde, calculated reaction energy and barrier (gas phase, electronic energies; products apart; closed-shell steps only; from a machine-learned potential, ±0.7 kcal/mol)

(reaction energy, barrier; kcal/mol)
C=C(F)N(C)OCBr>>C/N=C(/F)CBr.C=O  -23.4  33.6
CC(CO)c1ccc(C#N)cc1>>C=O.CCc1ccc(C#N)cc1  19.4  94.0
COC(CO)COC(F)(F)F>>C=O.COCCOC(F)(F)F  21.6  101.4
COCCC(CO)N(C)C>>C=O.COCCCN(C)C  20.2  95.3
C[C@H](Cl)[C@](C)(CN)CO>>C=O.C[C@H](Cl)[C@H](C)CN  19.7  95.7
OCCCC(CO)C(F)(F)F>>C=O.CCC(CO)C(F)(F)F  19.8  95.3